Calculated reactions (electronic energies, gas phase; relative to separate molecules; machine-learned potential)

C#C/C([SH:1])=[CH:2]/O.N=C(Cl)C=[C:4]=[CH2:3] → C#CC(=[S:1])[CH:2](O)/[C:4](=C/C(=N)Cl)[CH3:3] (addition): broken S1–H5; formed C2–C4, H5–C3; barrier 96 ± 4 kJ/mol, energy change -138 ± 4 kJ/mol

N=C(Cl)C=[C:4]=[CH2:3].O/[CH:2]=C(\S)C#[CH:1] → N=C(Cl)/C=[C:4]1/[CH:1]=C=C(S)[CH:2](O)[CH2:3]1 ([4+2] cycloaddition): formed C1–C4, C2–C3; barrier 114 ± 4 kJ/mol, energy change -144 ± 4 kJ/mol

C#C/[C:1](S)=C/[OH:2].C=[C:3]=[CH:4]C(=N)Cl → C#C[C@:1](S)(C=[O:2])[C@@H:4](C(=N)Cl)[CH:3]=C (addition): broken O2–H5; formed C1–C4, H5–C3; barrier 131 ± 4 kJ/mol, energy change -139 ± 4 kJ/mol

C#C/[C:1](S)=C/[OH:2].N=C(Cl)C=[C:4]=[CH2:3] → C#C[C:1](S)(C=[O:2])/[C:4](=C/C(=N)Cl)[CH3:3] (addition): broken O2–H5; formed C1–C4, H5–C3; barrier 134 ± 4 kJ/mol, energy change -143 ± 4 kJ/mol

C=C=[CH:3]C(=N)Cl.O/[CH:2]=C(\S)C#[CH:1] → C=C=[C:3](C(=N)Cl)[CH:2](O)C(S)=C=[CH2:1] (addition): broken C3–H4; formed C1–H4, C2–C3; barrier 206 ± 9 kJ/mol, energy change -89 ± 4 kJ/mol